Computed reactions, easiest found (gas phase, no zero-point energy; relative to separate molecules; ±0.8 kcal/mol)

From NC1=CCP1F.O=C1CC1OP
  CC(OP)C(=O)NC1=CCP1F   Ea = 26 kcal/mol; energy change -68 kcal/mol
  N[C@@]1([C@@]2(O)C[C@H]2OP)C=CP1F   Ea = 30 kcal/mol; energy change -27 kcal/mol  (addition)